Calculated reactions, lowest barriers found (gas phase, no zero-point energy; products apart; from a machine-learned potential)

reaction, barrier, reaction energy (kcal/mol)
C[C@]1(F)O[C@]2(F)N=NCN1O2 >> C[C@]1(F)O[C@]2(F)CN1O2.N#N  47.1 ± 2.1  -27.7 ± 0.8
C[C@]1(F)O[C@]2(F)N=NCN1O2 >> C[C@]1(F)O[C@]2(F)[N-]NC=[N+]1O2  56.8 ± 0.8  +8.4 ± 0.8
C[C@]1(F)O[C@]2(F)N=NCN1O2 >> C=C1OC2(F)N=NCN1O2.F  67.2 ± 0.8  +22.9 ± 0.8
C[C@]1(F)O[C@]2(F)N=NCN1O2 >> CC(O)(F)N1C=NN=C(F)O1  69.1 ± 0.8  +2.0 ± 0.8
C[C@]1(F)O[C@]2(F)N=NCN1O2 >> CC1(F)OC(F)=NN=CN1O  70.7 ± 0.8  +4.8 ± 0.8